Isomers by computed energy, kJ/mol (gas phase, no zero-point energy; best shapes found; from a machine-learned potential, ±3 kJ/mol)

NCC1CCPC1 < CC1(CN)CCP1 < C=C(CN)CCP < NCC1(CP)CC1 < NC1C2CC[PH2]1C2
0, 59, 85, 111, 196

---

COC(CCl)OC(C)=O < CO[C@@H]1CO[C@](C)(Cl)O1 < C=C(Cl)OCC(O)OC < C=C(Cl)OC(CO)OC
0, 46, 136, 151

---

C/C=C/C=C/C(N)O < CC(N)/C=C\C=C/O < C[C@@H]1C=C[C@H]1[C@@H](N)O < C/C=C/C[C@@H]1N[C@@H]1O < CC/C=C\[C@@H]1N[C@@H]1O
0, 22, 47, 70, 75

---

CC(O)CC1=NSSCC1 < CC(CO)C1=NSSCC1 < C[C@@H]1C[C@]12CCSSN2O < C[C@@H]1C[C@@]1(CC=S)N(O)S
0, 11, 199, 325

---

C=C/C(=N\C)C(C)C=O < C=C=C(N=C)C(C)CO < CN1OCC2CCC=C21 < C=C=C1C(C)CON1C < C=C=C(C(=C)C)N(C)O < C=CCON(C)C#CC
0, 97, 102, 202, 236, 309

---

C/N=N\C(C)SCS < C/N=[N+](/CS)C(C)[S-] < C/N=[NH+]\C(C)SC[S-]
0, 72, 95